Isomers by computed energy, kJ/mol (gas phase, electronic energies; best shapes found; from a machine-learned potential, ±2 kJ/mol)

CC(C)(C(=O)Br)C1CC1 < C=C/C=C(/C)C(Br)OC < CO/C(Br)=C(/C)C1CC1
0, 88, 129

CC[C@@]1(C)C(=N)CC[C@H]1O < C=C(N)C(C)(CC)C(C)=O < C=C(N)C(C)(CC)C(=C)O < C=C([O-])C(C)(CC)C(C)=[NH2+]
0, 18, 69, 172

CNC(S)C(C)=N < CNC(C)(N)C=S < CN1[C@@H](S)[C@]1(C)N < C[NH+]1C([S-])C1(C)N
0, 25, 73, 103

C=C[C@@H]1CSC[C@H]1[SiH3] < C=C[C@@H]1CSC[C@@H]1[SiH3] < C=C([SiH3])/C=C/CSC < C=C[C@@H]1CS[C@@]1(C)[SiH3] < C=CC(CS)C(=C)[SiH3]
0, 3, 55, 62, 78

CNCC/C(O)=N/CN(C)C < CO/C(CCN)=N\CN(C)C < COC1(NCN(C)C)CCN1
0, 46, 98

O=C1OCN[C@@H]2C[C@H]12 < N=CCC(=C=O)CO < O=C=C1CC1NCO < OC#CC/C=N\CO
0, 62, 164, 220

N#C[C@@H]1OC[C@@H](CN)S1 < N#CCSC1CNOC1 < [C]1CSC2(CNOC2)N1
0, 139, 272

CO/C(CCCl)=N/CCC(=O)O < COC(CCCl)N1CCC(=O)O1 < C=NC(CCCl)(OC)OC(=C)O
0, 171, 179

CCSPNC(C)=N < CCS/P=C(/C)NN < CCS/P=C(\C)NN < CCSPC1(C)NN1 < CCSC1(C)NNP1
0, 146, 152, 206, 229

N=C(F)CNC=O < C/N=C(\F)OC=N < C/N=C(/F)OC=N < N=COC1(F)CN1
0, 97, 108, 171